Computed activation energies (gas phase, no zero-point energy; relative to separate molecules; closed-shell steps only; ±0.7 kcal/mol)

reactant: [BH3-][O+](C)CCOCOC
product: BOCCOCOC.C
barrier: 68.0 kcal/mol

* * *

reactant: C#CC(O)NS.C=C(F)N=O
product: CC(F)(C=C=C(O)NS)N=O
barrier: 31.1 kcal/mol